Computed reactions and their energies (electronic energies, gas phase; products apart; from a machine-learned potential, ±0.7 kcal/mol)

reactant: C=CC(=O)CC#COCN
product: C=CC(=O)CC=C=O.C=N
reaction energy: -8.6 kcal/mol

reactant: C=CC(=O)CC#COCN
product: C=CC(=O)CC#CO.C=N
reaction energy: +22.9 kcal/mol

reactant: C=CC(=O)CC#COCN
product: CC1C(=O)C=C=C1OCN
reaction energy: +5.7 kcal/mol

reactant: C=CC(=O)CC#COCN
product: C=C=C=O.C=C=COCN
reaction energy: +44.6 kcal/mol